Ring closure (ring of 4), calculated (gas phase, electronic energies)

barrier, reaction energy in eV
- C=NC1=C=C(C)C(CO)CC1 → CC1=C2CN=C2CCC1CO: 0.79 ± 0.03, -1.14 ± 0.03
- C=NC(=S)O/C(Br)=C\C → C/C=C(/Br)OC1=NCS1: 1.06 ± 0.03, 0.08 ± 0.03
- C=C=C(Br)C(=C)C=C → C=CC1=C(Br)C(=C)C1: 1.32 ± 0.02, -0.54 ± 0.02
- C=C/N=N/S → SN1CC=N1: 1.65 ± 0.02, 0.61 ± 0.02
- C=C=C(Br)C(=C)C=C → C=C=C(Br)C1=CCC1: 1.85 ± 0.03, 0.23 ± 0.02
- C=C(CO)C(=C)CCC → CCCC1=C(CO)CC1: 1.90 ± 0.02, 0.34 ± 0.02
- CC(=O)/C=C(\[O-])Cc1ccncc1 → CC(=O)C1C(=O)CC12C=C[N-]C=C2: 2.02 ± 0.04, 2.01 ± 0.04
- CC(=C=C(F)F)C=O → CC1=COC1=C(F)F: 2.20 ± 0.02, 0.67 ± 0.02
- COCC(/C=C(/C)N)=C\O → COCC1=C[C@@](C)(N)[C@H]1O: 2.24 ± 0.03, 0.67 ± 0.03
- CC(C)(N)C#CS → CC1(C)[C-]=C(S)[NH2+]1: 2.36 ± 0.02, 2.19 ± 0.02